Calculated start, saddle point and product (gas phase, electronic energies; machine-learned potential, ±0.4 kcal/mol)

O=C(F)CBr → F.O=C=CBr (loss of hydrogen fluoride)

7
reactant, positions in Å
C 0.01 -0.40 -0.41
C -0.06 0.58 0.73
O -0.34 1.72 0.74
F 0.27 -0.07 1.86
Br -0.44 0.39 -2.09
H 1.02 -0.80 -0.47
H -0.68 -1.22 -0.21

7
transition state, 62.8 kcal/mol above the reactant
C -0.08 -0.17 -0.61
C -0.47 0.34 0.65
O -0.99 0.62 1.62
F 1.57 0.09 0.96
Br -1.48 -1.24 -1.37
H 0.24 0.62 -1.27
H 1.00 -0.50 -0.02

7
product, 30.6 kcal/mol relative to the reactant
C -0.47 0.24 -0.57
C -0.85 0.62 0.64
O -1.16 0.93 1.71
F 2.14 -0.97 0.49
Br -1.29 -1.27 -1.33
H 0.12 0.89 -1.19
H 1.31 -0.67 0.21

Bond lengths, start to saddle to product (Å; atoms in order): C1–H7 1.09, 1.27, 2.15; C2–F4 1.35, 2.07, 3.39; F4–H7 2.55, 1.28, 0.93


FC1=CCOC1 → Fc1ccoc1.[H][H] (loss of hydrogen)

11
reactant, positions in Å
F -2.06 0.52 1.03
C -0.92 0.25 0.40
C -0.55 0.65 -0.81
C 0.81 0.08 -1.07
O 1.17 -0.64 0.12
C 0.11 -0.60 1.06
H -1.11 1.26 -1.49
H 0.82 -0.61 -1.92
H 1.57 0.85 -1.24
H 0.46 -0.18 2.01
H -0.27 -1.61 1.26

11
transition state, 57.4 kcal/mol above the reactant
F 1.68 0.82 -1.55
C 0.86 0.49 -0.56
C 1.00 -0.52 0.34
C -0.26 -0.54 1.01
O -0.85 0.69 0.86
C -0.46 1.02 -0.41
H 1.79 -1.25 0.42
H -1.06 -0.99 -0.18
H -0.48 -1.05 1.93
H -0.83 1.94 -0.81
H -1.13 -0.25 -0.86

11
product, 16.5 kcal/mol relative to the reactant
F 1.78 0.90 -1.46
C 0.93 0.63 -0.47
C 1.08 -0.43 0.47
C -0.00 -0.32 1.27
O -0.80 0.71 0.89
C -0.21 1.29 -0.19
H 1.88 -1.15 0.53
H -1.66 -1.54 -0.91
H -0.34 -0.89 2.12
H -0.70 2.14 -0.63
H -1.71 -0.98 -1.40

Changing bonds at start, saddle and product (Å; atoms numbered as listed): C4–H8 1.09, 1.50, 3.00; C6–H11 1.09, 1.51, 2.98; H8–H11 3.51, 1.00, 0.74